Isomers by computed energy, kcal/mol (gas phase, electronic energies; best shapes found; machine-learned potential, ±0.6 kcal/mol)

| isomer | energy |
|---|---|
| O=C=C(CC(F)F)[SiH2]F | 0 |
| O=C=C([SiH3])CC(F)(F)F | 40 |
| O=C=C([SiH3])C(F)(F)CF | 54 |
| O=C(F)C1([SiH3])CC1(F)F | 55 |
| FC(F)(F)CC#CO[SiH3] | 55 |
| O=CC(=[SiH2])CC(F)(F)F | 60 |
| OC1=C(CC(F)(F)F)[SiH2]1 | 65 |
| O=C1[SiH2]C1CC(F)(F)F | 70 |

| isomer | energy |
|---|---|
| O=C1C=C[C@@H]2SC=C[C@H]12 | 0 |
| O=C/C=C/c1cccs1 | 0 |
| O=C=CCc1cccs1 | 8 |
| O=C=C/C=C1/C=CCS1 | 17 |
| O=C=C/C=C1\C=CCS1 | 20 |
| O=C1[C@@H]2C=CS[C@@]23C[C@@H]13 | 33 |
| O=C=C1CC12C=CCS2 | 44 |
| O=C1[C@@H]2C=C[C@@]3(C[C@@H]13)S2 | 55 |
| C#COC1C=CSC1=C | 67 |

| isomer | energy |
|---|---|
| CC1CC(=O)CCS1 | 0 |
| CCC1SCCC1=O | 2 |
| C/C=C/C(=O)CCS | 17 |
| C/C=C/C(O)=C\CS | 28 |
| C/C=C/C1(O)CCS1 | 28 |
| CC=C=C(O)CCS | 44 |

| isomer | energy |
|---|---|
| C=CO[C@@H](F)[C@@H]1C[C@@H]1C=O | 0 |
| C[C@@H]1OC=C2C[C@H]2[C@H](F)O1 | 10 |
| C=CO[C@@H](F)[C@@H]1C/C1=C/O | 19 |
| C=CO/C=C1/C[C@H]1[C@@H](O)F | 20 |

| isomer | energy |
|---|---|
| CNC/N=C/O | 0 |
| C=NCNCO | 11 |
| CN1CN1CO | 40 |

| isomer | energy |
|---|---|
| CNC1=NNCC1 | 0 |
| CC/N=N/C=N/C | 21 |
| CCNN=C=NC | 26 |